Lowest calculated barriers found (gas phase, no zero-point energy; products apart; closed-shell steps only; machine-learned potential)

Reactant: CC/C=C/CS
Product: CCCC1CS1
Barrier: 56.1 ± 0.4 kcal/mol
Reaction energy: -3.4 ± 0.4 kcal/mol

Reactant: CC/C=C/CS
Product: C=C/C=C/C.S
Barrier: 67.9 ± 0.5 kcal/mol
Reaction energy: 16.7 ± 0.4 kcal/mol

Reactant: CC/C=C/CS
Product: C=C/C=C\C.S
Barrier: 68.5 ± 0.5 kcal/mol
Reaction energy: 17.9 ± 0.4 kcal/mol

---

Reactant: SC/C=C\c1ccncc1
Product: C1=CC2=CCCSC2C=N1
Barrier: 51.6 ± 2.1 kcal/mol
Reaction energy: 11.0 ± 0.7 kcal/mol

---

Reactant: SC/C=C/C1CC1
Product: C1CC1CC1CS1
Barrier: 56.7 ± 0.5 kcal/mol
Reaction energy: -3.3 ± 0.5 kcal/mol

Reactant: SC/C=C/C1CC1
Product: C=CC/C=C/CS
Barrier: 61.2 ± 2.1 kcal/mol
Reaction energy: -5.2 ± 0.5 kcal/mol

Reactant: SC/C=C/C1CC1
Product: C=C=CC1CC1.S
Barrier: 69.1 ± 2.1 kcal/mol
Reaction energy: 31.9 ± 0.5 kcal/mol

Reactant: SC/C=C/C1CC1
Product: CC/C=C/C=C\S
Barrier: 85.2 ± 0.5 kcal/mol
Reaction energy: -11.8 ± 0.5 kcal/mol

---

Reactant: SC/C=C/c1ccco1
Product: [S-]CC/C=C1\C=CC=[O+]1
Barrier: 50.6 ± 2.1 kcal/mol
Reaction energy: 43.4 ± 2.1 kcal/mol

Reactant: SC/C=C/c1ccco1
Product: C1=CO/C(=C/C2CS2)C1
Barrier: 51.8 ± 0.6 kcal/mol
Reaction energy: 16.0 ± 0.6 kcal/mol

Reactant: SC/C=C/c1ccco1
Product: O/C=C\C=C=C=CCS
Barrier: 90.4 ± 0.6 kcal/mol
Reaction energy: 43.5 ± 0.7 kcal/mol

Reactant: SC/C=C/c1ccco1
Product: C=C=CC(=O)/C=C/CS
Barrier: 93.2 ± 0.6 kcal/mol
Reaction energy: 27.9 ± 0.6 kcal/mol

Reactant: SC/C=C/c1ccco1
Product: O=CC=C=C/C=C/CS
Barrier: 93.4 ± 0.6 kcal/mol
Reaction energy: 32.2 ± 0.7 kcal/mol

---

Reactant: SC/C=C/CCl
Product: C=CC(S)CCl
Barrier: 51.3 ± 0.5 kcal/mol
Reaction energy: 1.3 ± 0.4 kcal/mol

Reactant: SC/C=C/CCl
Product: ClCCC1CS1
Barrier: 56.1 ± 0.4 kcal/mol
Reaction energy: -4.4 ± 0.4 kcal/mol

Reactant: SC/C=C/CCl
Product: C=C/C=C/S.Cl
Barrier: 58.5 ± 0.4 kcal/mol
Reaction energy: 13.9 ± 0.4 kcal/mol

Reactant: SC/C=C/CCl
Product: C=C/C=C/Cl.S
Barrier: 70.9 ± 0.5 kcal/mol
Reaction energy: 18.2 ± 0.4 kcal/mol

Reactant: SC/C=C/CCl
Product: C=C/C=C\Cl.S
Barrier: 72.0 ± 0.5 kcal/mol
Reaction energy: 17.9 ± 0.4 kcal/mol

Reactant: SC/C=C/CCl
Product: S[C@@H]1C[C@H]1CCl
Barrier: 72.2 ± 2.0 kcal/mol
Reaction energy: 5.8 ± 0.4 kcal/mol

---

Reactant: CC(C)(C)/C=C/CS
Product: CC(C)(C)CC1CS1
Barrier: 55.8 ± 0.6 kcal/mol
Reaction energy: -2.7 ± 0.6 kcal/mol

Reactant: CC(C)(C)/C=C/CS
Product: C=C(C)C.C=CCS
Barrier: 113.9 ± 0.6 kcal/mol
Reaction energy: 24.9 ± 0.6 kcal/mol

---

Reactant: Nc1ccc(/C=C\CS)cc1
Product: NC1=CC2SCCC=C2C=C1
Barrier: 49.2 ± 2.2 kcal/mol
Reaction energy: 11.5 ± 0.8 kcal/mol

Reactant: Nc1ccc(/C=C\CS)cc1
Product: NC1=CC/C(=C\C=C/S)C=C1
Barrier: 52.1 ± 0.8 kcal/mol
Reaction energy: 25.1 ± 0.8 kcal/mol

---

Reactant: FC(F)(F)c1ccc(/C=C\CS)cc1
Product: FC(F)(F)C1=CC/C(=C\C=C/S)C=C1
Barrier: 51.0 ± 1.0 kcal/mol
Reaction energy: 23.2 ± 1.0 kcal/mol

Reactant: FC(F)(F)c1ccc(/C=C\CS)cc1
Product: C=C/C=C1/C=CC(C(F)(F)F)=CC1S
Barrier: 53.8 ± 2.2 kcal/mol
Reaction energy: 24.9 ± 1.0 kcal/mol

---

Reactant: N#Cc1ccc(/C=C\CS)cc1
Product: N#Cc1ccc([C@@H]2C[C@H]2S)cc1
Barrier: 66.3 ± 0.8 kcal/mol
Reaction energy: 5.8 ± 0.8 kcal/mol

---

Reactant: O/C=C\CS
Product: C=CC=O.S
Barrier: 34.7 ± 0.4 kcal/mol
Reaction energy: 12.3 ± 0.3 kcal/mol

Reactant: O/C=C\CS
Product: C=CC(O)S
Barrier: 49.5 ± 0.4 kcal/mol
Reaction energy: 3.3 ± 0.3 kcal/mol

Reactant: O/C=C\CS
Product: OCC1CS1
Barrier: 64.5 ± 0.3 kcal/mol
Reaction energy: -0.2 ± 0.3 kcal/mol

Reactant: O/C=C\CS
Product: O=CCCS
Barrier: 66.2 ± 0.3 kcal/mol
Reaction energy: -7.2 ± 0.3 kcal/mol

Reactant: O/C=C\CS
Product: O=C=CCS.[H][H]
Barrier: 92.5 ± 0.4 kcal/mol
Reaction energy: 29.7 ± 0.4 kcal/mol

---

Reactant: CC(=O)C/C=C\CS
Product: C[C@@]1(O)C[C@@H]1/C=C\S
Barrier: 43.8 ± 0.6 kcal/mol
Reaction energy: 18.1 ± 0.6 kcal/mol

Reactant: CC(=O)C/C=C\CS
Product: C=C/C=C/S.CC=O
Barrier: 62.2 ± 0.6 kcal/mol
Reaction energy: 23.9 ± 0.6 kcal/mol

Reactant: CC(=O)C/C=C\CS
Product: C=CC(CS)C(C)=O
Barrier: 64.4 ± 0.6 kcal/mol
Reaction energy: -0.8 ± 0.6 kcal/mol

Reactant: CC(=O)C/C=C\CS
Product: C=C/C=C\S.CC=O
Barrier: 67.1 ± 0.6 kcal/mol
Reaction energy: 24.1 ± 0.6 kcal/mol

Reactant: CC(=O)C/C=C\CS
Product: C=C=O.C=CCCS
Barrier: 71.4 ± 0.6 kcal/mol
Reaction energy: 27.6 ± 0.6 kcal/mol

Reactant: CC(=O)C/C=C\CS
Product: C[C@@H]1C=C[C@@H](CS)O1
Barrier: 71.8 ± 0.6 kcal/mol
Reaction energy: 1.7 ± 0.6 kcal/mol

---

Reactant: C/C=C/CS
Product: C=CC(C)S
Barrier: 50.3 ± 0.4 kcal/mol
Reaction energy: 0.8 ± 0.3 kcal/mol

Reactant: C/C=C/CS
Product: C=CC.C=S
Barrier: 56.1 ± 2.0 kcal/mol
Reaction energy: 28.7 ± 0.4 kcal/mol

Reactant: C/C=C/CS
Product: CCC1CS1
Barrier: 56.3 ± 0.3 kcal/mol
Reaction energy: -3.2 ± 0.3 kcal/mol

Reactant: C/C=C/CS
Product: C=CC=C.S
Barrier: 69.4 ± 0.5 kcal/mol
Reaction energy: 19.6 ± 0.3 kcal/mol

Reactant: C/C=C/CS
Product: C/C=C/C=S.[H][H]
Barrier: 85.0 ± 0.4 kcal/mol
Reaction energy: 29.2 ± 0.4 kcal/mol